[1,3] hydrogen shift, calculated (electronic energies, gas phase; closed-shell steps only; machine-learned potential)

barrier, reaction energy in kcal/mol
NC(=C=S)C(=O)C1CS1>>N=C(C=S)C(=O)C1CS1  69 ± 2  -1 ± 1
C=C(C)[C@H]1C(=O)NC(=O)[C@H]1C1CC1>>C=C(C)[C@H]1C(=O)N=C(O)[C@H]1C1CC1  54 ± 1  +16 ± 1
CO[C@H]1C(=O)NC(=O)[C@H]1CC#N>>CO[C@H]1C(=O)N=C(O)[C@H]1CC#N  56 ± 1  +17 ± 1
NC(=O)[C@H]1C(=O)NC(=O)[C@@H]1N>>NC(=O)[C@H]1C(O)=NC(=O)[C@@H]1N  58 ± 1  +20 ± 1
N[C@H]1C(=O)NC(=O)[C@@H]1CCl>>N[C@H]1C(=O)N=C(O)[C@@H]1CCl  55 ± 1  +17 ± 1
O=C1NC(=O)[C@H](C(F)(F)F)[C@H]1[SiH3]>>O=C1NC(O)=C([SiH3])C1C(F)(F)F  72 ± 1  +17 ± 1
COC(=O)[C@H]1C(=O)NC(=O)[C@H]1N>>COC(=O)[C@H]1C(=O)N=C(O)[C@H]1N  55 ± 1  +17 ± 1
O=C1NC(=O)[C@H](C(F)(F)F)[C@H]1[SiH3]>>O=C1N=C(O)[C@H](C(F)(F)F)[C@H]1[SiH3]  55 ± 1  +16 ± 1
CC(=O)[C@H]1C(=O)NC(=O)[C@@H]1N(C)C>>CC(=O)[C@H]1C(O)=NC(=O)[C@@H]1N(C)C  57 ± 1  +18 ± 1
N#C[C@H]1C(=O)NC(=O)[C@@H]1[SiH3]>>N#C[C@H]1C(=O)N=C(O)[C@@H]1[SiH3]  54 ± 1  +15 ± 1